Calculated start, saddle point and product (gas phase, no zero-point energy; ±1.4 kcal/mol)

C[C@@H]1[C@H](N)N2OC[C@@]12O → C=O.C[C@H]1C(O)=N[C@H]1N (retro-[2+2] cycloaddition)

Start (Å)
C 0.43 -1.24 1.39
C -0.44 -0.28 0.59
C -0.54 -0.60 -0.92
N -0.21 -1.92 -1.33
N 0.46 0.50 -1.23
O -0.30 1.65 -1.76
C -0.58 2.13 -0.42
C 0.26 1.01 0.18
O 1.33 1.50 0.90
H 0.58 -0.86 2.40
H 1.41 -1.37 0.93
H -0.04 -2.21 1.45
H -1.40 -0.14 1.09
H -1.50 -0.32 -1.34
H -0.32 -2.02 -2.33
H 0.76 -2.14 -1.12
H -0.17 3.12 -0.25
H -1.65 2.10 -0.19
H 1.88 0.76 1.18

Saddle point (Å), 36.4 kcal/mol above the start
C 0.23 -1.21 1.42
C -0.50 -0.33 0.43
C -0.32 -0.69 -1.06
N 0.18 -2.00 -1.38
N 0.62 0.44 -1.25
O -1.33 1.88 -1.44
C -0.66 2.18 -0.27
C 0.21 1.00 0.07
O 1.26 1.45 0.87
H 0.22 -0.77 2.42
H 1.28 -1.37 1.14
H -0.23 -2.19 1.47
H -1.54 -0.20 0.74
H -1.23 -0.51 -1.63
H 0.20 -2.13 -2.38
H 1.13 -2.11 -1.05
H -0.00 3.05 -0.40
H -1.42 2.45 0.48
H 1.86 0.72 1.03

Product (Å), -34.8 kcal/mol from the start
C 0.05 -1.85 1.41
C -0.33 -0.59 0.66
C -0.07 -0.53 -0.87
N 0.46 -1.72 -1.48
N 0.90 0.61 -0.65
O -2.16 2.02 -0.73
C -1.17 2.64 -1.02
C 0.66 0.53 0.61
O 1.14 1.26 1.61
H -0.03 -1.69 2.49
H 1.07 -2.16 1.19
H -0.62 -2.66 1.14
H -1.33 -0.25 0.93
H -0.93 -0.19 -1.44
H 0.60 -1.57 -2.47
H 1.35 -1.96 -1.07
H -0.75 2.62 -2.03
H -0.65 3.27 -0.28
H 1.77 1.89 1.22

Bond lengths, start to saddle to product (Å; atoms in order): N5-O6 1.48, 2.43, 3.37; C7-C8 1.52, 1.51, 3.23